Computed reactions and barriers (gas phase, electronic energies; reactants and products apart; closed-shell steps only)

BrC1[C:1](Br)=[CH:2]1.C/N=N/[CH2:4]C#[CH:3] → C/N=N/[CH:4]=C=[CH:3][C@@:1]1(Br)[C@H](Br)[CH2:2]1 (addition): broken C4–H5; formed C1–C3, C2–H5; ΔE = -50.4 ± 0.8 kcal/mol; Ea = 23.2 ± 0.8 kcal/mol

BrC1[C:1](Br)=[CH:2]1.C#CC/[N:3]=N/[CH3:4] → C#CC[N:3](N=[CH2:4])[C@@:1]1(Br)[C@H](Br)[CH2:2]1 (addition): broken C4–H5; formed C1–N3, C2–H5; ΔE = -43.4 ± 0.8 kcal/mol; Ea = 29.6 ± 0.8 kcal/mol

---

F[CH:1]1C=CN=[CH:2]1 → F[C:1]1=CC=N[CH2:2]1 ([1,5] hydrogen shift): broken C1–H3; formed C2–H3; ΔE = -7.7 ± 0.4 kcal/mol; Ea = 26.6 ± 0.4 kcal/mol

F[CH:1]1C=NC=[CH:2]1 → F[C:1]1=CN=C[CH2:2]1 ([1,5] hydrogen shift): broken C1–H3; formed C2–H3; ΔE = -4.2 ± 0.4 kcal/mol; Ea = 30.2 ± 0.4 kcal/mol

C1=C[CH:2]([F:1])[CH:3]=N1 → C1=N[CH:3]([F:1])[CH:2]=C1 ([1,5] shift of a group): broken F1–C2; formed F1–C3; ΔE = -6.0 ± 0.4 kcal/mol; Ea = 42.4 ± 0.4 kcal/mol

---

CCC(C)C(C([NH:2]C=[CH2:1])=[O:3])=[O:4] → CCC(C)/C(=C1/[N:2]=C[CH2:1][O:3]1)[OH:4] (rearrangement): broken N2–H5; formed C1–O3, O4–H5; ΔE = 22.3 ± 0.8 kcal/mol; Ea = 64.4 ± 0.8 kcal/mol

---

CC[C@@H:1](S)[C@@H:2]1C[C@H:3]1N → CC/[C:1](S)=[CH:2]/C[CH2:3]N (rearrangement): broken C1–H4, C2–C3; formed C3–H4; ΔE = -7.2 ± 0.6 kcal/mol; Ea = 64.3 ± 0.6 kcal/mol

CC[C@@H](S)[C@@H]1[CH2:1][C@H:2]1[NH2:3] → CC[C@@H](S)[C@H]([CH3:1])[CH:2]=[NH:3] (rearrangement): broken C1–C2, N3–H4; formed C1–H4; ΔE = -10.5 ± 0.6 kcal/mol; Ea = 64.5 ± 0.6 kcal/mol

CC[C@@H:1]([SH:2])[C@@H:3]1C[C@H]1N → CC/[CH:1]=[C:3]1/CC1N.[SH2:2] (loss of hydrogen sulfide): broken C1–S2, C3–H4; formed S2–H4; ΔE = 31.8 ± 0.6 kcal/mol; Ea = 75.8 ± 2.1 kcal/mol

C[CH2:1][C@H:2]([C@@H]1C[C@H]1N)[SH:3] → C[CH3:1].N[C@@H]1C[C@H]1[CH:2]=[S:3] (loss of ethane): broken C1–C2, S3–H4; formed C1–H4; ΔE = 18.1 ± 0.6 kcal/mol; Ea = 86.7 ± 2.1 kcal/mol

---

CCC(/C(F)=C\[NH2:2])=[CH2:1] → CC/C(=C(\F)C=[NH:2])[CH3:1] ([1,5] hydrogen shift): broken N2–H3; formed C1–H3; ΔE = -5.7 ± 0.6 kcal/mol; Ea = 27.6 ± 0.6 kcal/mol

C=C(CC)/[C:1]([F:2])=[CH:3]\N → C=C(CC)[C:1]#[C:3]N.[FH:2] (loss of hydrogen fluoride): broken C1–F2, C3–H4; formed F2–H4; ΔE = 25.6 ± 0.6 kcal/mol; Ea = 73.7 ± 0.6 kcal/mol

CC[C:2](=[CH2:1])/[C:3](F)=C\[NH2:4] → CC[C@@H:2]1[CH2:1][C@@:3]1(F)C=[NH:4] (rearrangement): broken N4–H5; formed C1–C3, C2–H5; ΔE = 4.8 ± 0.6 kcal/mol; Ea = 76.6 ± 2.1 kcal/mol

---

CCC(C)(S)[CH2:1][CH2:2][O:3]C → CCC(C)(S)[CH:1]=[CH2:2].C[OH:3] (loss of methanol): broken C1–H4, C2–O3; formed O3–H4; ΔE = 16.3 ± 0.6 kcal/mol; Ea = 72.0 ± 0.6 kcal/mol

CC[C:1](C)([SH:2])[CH2:3]COC → CC[C:1](C)=[S:2].COC[CH3:3] (fragmentation): broken C1–C3, S2–H4; formed C3–H4; ΔE = 16.9 ± 0.6 kcal/mol; Ea = 78.0 ± 0.6 kcal/mol

COCC[C:2](C)([CH2:1]C)[SH:3] → COCC[C:2](C)=[S:3].C[CH3:1] (loss of ethane): broken C1–C2, S3–H4; formed C1–H4; ΔE = 17.0 ± 0.6 kcal/mol; Ea = 78.1 ± 0.6 kcal/mol

CC[C:1](CCOC)([CH3:2])[SH:3] → CC[C:1](CCOC)=[S:3].[CH4:2] (loss of methane): broken C1–C2, S3–H4; formed C2–H4; ΔE = 14.3 ± 0.6 kcal/mol; Ea = 88.1 ± 2.1 kcal/mol

CCC(C)(S)C[CH2:1][O:2][CH3:3] → CCC(C)(S)C[CH3:1].[O:2]=[CH2:3] (loss of formaldehyde): broken C1–O2, C3–H4; formed C1–H4; ΔE = 8.2 ± 0.6 kcal/mol; Ea = 88.4 ± 2.1 kcal/mol